Isomers, calculated energies in eV (gas phase, no zero-point energy; best shapes found; from a machine-learned potential, ±0.03 eV)

isomer,energy
CC(C)(C)C(=O)C[N+](=O)[O-],0.00
CC(C)(C)C(=O)CON=O,0.05
CC(C)(C)C(=O)/C=[N+](/[O-])O,0.13
CC1(C)CON(O)CC1=O,0.26
CC(C)(C)C(=O)/C=[N+](\[O-])O,0.49
CC(C)(C)C1(O)C=[N+]([O-])O1,0.97